O=C1C=C(C2CC2)C(=O)N1 with 8 partners: lowest computed barriers found (gas phase, electronic energies; relative to separate molecules; ±0.04 eV)

| partner | products | barrier (eV) | reaction energy (eV) |
|---|---|---|---|
| formonitrile oxide | O=C1NC(=O)[C@]2(C3CC3)C=NO[C@H]12 | 0.57 | -1.67 |
| vinyl alcohol | O=CCC1(O)C=C(C2CC2)C(=O)N1 | 1.06 | -0.43 |
| pyridine | O=C1NC(=O)[C@]2(C3CC3)[C@@H]3C=C[C@@H](N=C3)[C@H]12 | 1.09 | -0.27 |
| methylamine | CNC1(O)NC(=O)C=C1C1CC1 | 1.43 | -0.07 |
| dimethylamine | CN(C)C1(C2CC2)CC(=O)NC1=O | 1.44 | -0.73 |
| hydrogen sulfide | O=C1C=C(C2CC2)C(O)(S)N1 | 1.50 | +0.16 |
| hydrogen fluoride | O=C1NC(O)(F)C=C1C1CC1 | 1.50 | +0.19 |
| ethanol | CCOC1(O)C=C(C2CC2)C(=O)N1 | 1.69 | +0.05 |